Calculated reactions (electronic energies, gas phase; ±0.3 kcal/mol)

CC1=C2OC12C=C=O

| product | barrier (kcal/mol) | kind |
|---|---|---|
| CC#CC=C=O.[C-]#[O+] | 22.7 | loss of carbon monoxide |